Computed reactions, easiest found (gas phase, electronic energies; relative to separate molecules; products apart, ions in contact; closed-shell steps only)

{
 "reactant": "CC/C(=C/CN)CCC=O",
 "reactions_kj_mol": [
  {
   "product": "C/C=C1\\CC[C@@H](O)[C@@H]1CN",
   "barrier": 190,
   "reaction_energy": -36,
   "error": 3
  },
  {
   "product": "CC[C@@H]1CC=CO[C@@H]1CN",
   "barrier": 282,
   "reaction_energy": -27,
   "error": 3
  },
  {
   "product": "CC/C(=C/CN)[C@@H]1C[C@H]1O",
   "barrier": 327,
   "reaction_energy": 70,
   "error": 9
  }
 ]
}

* * *

{
 "reactant": "CNN=C=NC(C)=O",
 "reactions_kj_mol": [
  {
   "product": "C=N.CC(=O)NC#N",
   "barrier": 167,
   "reaction_energy": -72,
   "error": 3
  },
  {
   "product": "C=C=O.CNN=C=N",
   "barrier": 296,
   "reaction_energy": 129,
   "error": 2,
   "type": "loss of ketene"
  },
  {
   "product": "CN/N=C\\N=C1/CO1",
   "barrier": 298,
   "reaction_energy": 129,
   "error": 2
  }
 ]
}

* * *

{
 "reactant": "CC(C)/N=N/CN",
 "reactions_kj_mol": [
  {
   "product": "CC(C)NN1CN1",
   "barrier": 265,
   "reaction_energy": 149,
   "error": 2
  },
  {
   "product": "CC(C)N/N=C/N",
   "barrier": 269,
   "reaction_energy": -21,
   "error": 2,
   "type": "[1,3] hydrogen shift"
  },
  {
   "product": "CC(C)=NNCN",
   "barrier": 298,
   "reaction_energy": -14,
   "error": 2,
   "type": "[1,3] hydrogen shift"
  }
 ]
}

* * *

{
 "reactant": "C=C=C1NCCC1O",
 "reactions_kj_mol": [
  {
   "product": "C=C[C@@]12NCC[C@@H]1O2",
   "barrier": 171,
   "reaction_energy": -26,
   "error": 2
  },
  {
   "product": "CC#CNCCC=O",
   "barrier": 177,
   "reaction_energy": 38,
   "error": 2
  },
  {
   "product": "C=CC1=NCCC1O",
   "barrier": 226,
   "reaction_energy": -88,
   "error": 2,
   "type": "[1,3] hydrogen shift"
  },
  {
   "product": "C=C=C1C=CCN1.O",
   "barrier": 288,
   "reaction_energy": 44,
   "error": 2,
   "type": "loss of water"
  },
  {
   "product": "C=C=C(C=O)NCC",
   "barrier": 381,
   "reaction_energy": 6,
   "error": 2
  },
  {
   "product": "C=C=C=NCC[CH-][OH2+]",
   "barrier": 446,
   "reaction_energy": 415,
   "error": 2
  },
  {
   "product": "C=C=C(N=C)C(C)O",
   "barrier": 455,
   "reaction_energy": 54,
   "error": 2
  }
 ]
}

* * *

{
 "reactant": "CC1NC=C1CO",
 "reactions_kj_mol": [
  {
   "product": "C/C=C(/C=N)CO",
   "barrier": 118,
   "reaction_energy": -74,
   "error": 2,
   "type": "ring opening"
  },
  {
   "product": "C/C=C(\\C=N)CO",
   "barrier": 139,
   "reaction_energy": -79,
   "error": 2,
   "type": "ring opening"
  },
  {
   "product": "C=O.CC1C=CN1",
   "barrier": 284,
   "reaction_energy": 87,
   "error": 2,
   "type": "loss of formaldehyde"
  },
  {
   "product": "C=CC(C=N)CO",
   "barrier": 320,
   "reaction_energy": -59,
   "error": 2
  }
 ]
}

* * *

{
 "reactant": "C=C/C(Cl)=N\\NPC",
 "reactions_kj_mol": [
  {
   "product": "C/C=C(/Cl)[N-]/[NH+]=P/C",
   "barrier": 111,
   "reaction_energy": 31,
   "error": 2,
   "type": "[1,6] hydrogen shift"
  },
  {
   "product": "C/C=C(Cl)\\N=N\\PC",
   "barrier": 142,
   "reaction_energy": 20,
   "error": 2,
   "type": "[1,5] hydrogen shift"
  },
  {
   "product": "CPC/C=C(/Cl)N=N",
   "barrier": 169,
   "reaction_energy": 34,
   "error": 2,
   "type": "[1,5] shift of a group"
  },
  {
   "product": "CPNN1CC=C1Cl",
   "barrier": 260,
   "reaction_energy": 92,
   "error": 9,
   "type": "ring closure (ring of 4)"
  }
 ]
}

* * *

{
 "reactant": "FC1=C(NS)C1",
 "reactions_kj_mol": [
  {
   "product": "C=C(F)[C]NS",
   "barrier": 56,
   "reaction_energy": -32,
   "error": 2,
   "type": "ring opening"
  },
  {
   "product": "FC1C/C1=[NH+]\\[S-]",
   "barrier": 205,
   "reaction_energy": -58,
   "error": 2,
   "type": "[1,4] hydrogen shift"
  }
 ]
}

* * *

{
 "reactant": "C=C1O[C@@H]2N[C@H]12.OC1=NCC1",
 "reactions_kj_mol": [
  {
   "product": "O[C@@]1(C[C@H]2O[C@@H]3N[C@H]23)CC=N1",
   "barrier": 179,
   "reaction_energy": -61,
   "error": 3,
   "type": "addition"
  },
  {
   "product": "C[C@]1([C@]2(O)CC=N2)O[C@@H]2N[C@@H]21",
   "barrier": 188,
   "reaction_energy": -84,
   "error": 3,
   "type": "addition"
  },
  {
   "product": "C[C@@]1([C@]2(O)CC=N2)O[C@@H]2N[C@@H]21",
   "barrier": 204,
   "reaction_energy": -76,
   "error": 4,
   "type": "addition"
  }
 ]
}

* * *

{
 "reactant": "NCC1CCCOC1",
 "reactions_kj_mol": [
  {
   "product": "C=C1CCCOC1.N",
   "barrier": 340,
   "reaction_energy": 57,
   "error": 2,
   "type": "loss of ammonia"
  },
  {
   "product": "C=CCC(CN)CO",
   "barrier": 341,
   "reaction_energy": 56,
   "error": 2
  },
  {
   "product": "C=C(CN)CCCO",
   "barrier": 351,
   "reaction_energy": 45,
   "error": 2
  },
  {
   "product": "C1=COCCC1.CN",
   "barrier": 370,
   "reaction_energy": 86,
   "error": 9,
   "type": "loss of methylamine"
  },
  {
   "product": "CCCC(C=O)CN",
   "barrier": 387,
   "reaction_energy": -3,
   "error": 9
  }
 ]
}

* * *

{
 "reactant": "CCC(Br)OBr.F/C=C1/OC1Br",
 "reactions_kj_mol": [
  {
   "product": "CC[C@@H](Br)O[C@H](F)C1=[O+][C@@H]1Br.[Br-]",
   "barrier": 128,
   "reaction_energy": 21,
   "error": 9,
   "type": "substitution at oxygen"
  },
  {
   "product": "CC[C@@H](Br)O[C@@H](F)C1=[O+][C@@H]1Br.[Br-]",
   "barrier": 136,
   "reaction_energy": 11,
   "error": 9,
   "type": "substitution at oxygen"
  }
 ]
}

* * *

{
 "reactant": "C[C@@]1(O)NCO[C@@]1(C)N=C=S",
 "reactions_kj_mol": [
  {
   "product": "C/C(=N/C=S)C(C)(O)NC=O",
   "barrier": 180,
   "reaction_energy": 18,
   "error": 3
  },
  {
   "product": "CC1=NCOC1(C)N=C=S.O",
   "barrier": 236,
   "reaction_energy": 35,
   "error": 3,
   "type": "loss of water"
  },
  {
   "product": "CC(=O)C(C)(N=C=S)OCN",
   "barrier": 285,
   "reaction_energy": 32,
   "error": 3
  },
  {
   "product": "CC(=O)NCOC(C)N=C=S",
   "barrier": 317,
   "reaction_energy": -33,
   "error": 3
  }
 ]
}

* * *

{
 "reactant": "C=CSSCC.PCC(Br)Br",
 "reactions_kj_mol": [
  {
   "product": "CCSSCCPCC(Br)Br",
   "barrier": 181,
   "reaction_energy": -106,
   "error": 3,
   "type": "addition"
  }
 ]
}